Computed activation energies (electronic energies, gas phase; closed-shell steps only)

Start: N[C@@H]1CP[C@H]2C[C@@H]12
→ CC1=CC(N)CP1: barrier 299 ± 9 kJ/mol

---

Start: NC1=C2CC=NC1CN2
→ C#N.C=C1NCC=C1N: barrier 74 ± 3 kJ/mol
→ N=C1CC=N[C@@H]2C[C@]12N: barrier 161 ± 3 kJ/mol
→ N=C1[C@@H]2CN[C@H]1CC=N2: barrier 168 ± 3 kJ/mol
→ N[C@@H]1C2=NC[C@@H]1N=CC2: barrier 298 ± 9 kJ/mol

---

Start: CC1CC(NS)=CCO1
→ C=CC(=C)NS.CC=O: barrier 204 ± 3 kJ/mol
→ CC1C/C(=N\S)CCO1: barrier 252 ± 3 kJ/mol
→ C/C=C/C(=C\CO)NS: barrier 305 ± 3 kJ/mol

---

Start: CCN(C=S)C1(C)CC1
→ C=C1CC1.CC/N=C/S: barrier 302 ± 3 kJ/mol
→ C=C.CC1(NC=S)CC1: barrier 372 ± 3 kJ/mol
→ C=C1CC1.CCNC=S: barrier 375 ± 3 kJ/mol
→ CC1=CC1.CCNC=S: barrier 406 ± 3 kJ/mol

---

Start: C[C@@]1(N2OS2)C[C@@H]1O
→ C[C@@]1(N=S=O)C[C@@H]1O: barrier 55 ± 9 kJ/mol
→ C/C(CC=O)=N\OS: barrier 80 ± 2 kJ/mol

---

Start: C=CCC(=O)CC(N)=O
→ C=CCC(=C)O.N=C=O: barrier 192 ± 3 kJ/mol
→ C=CCC(=O)CC(=N)O: barrier 196 ± 3 kJ/mol
→ CC1CC(=O)C=C(N)O1: barrier 223 ± 3 kJ/mol
→ C=CC.NC(=O)C=C=O: barrier 250 ± 3 kJ/mol
→ N=C1CC(=O)CCCO1: barrier 274 ± 3 kJ/mol
→ C=CC/C(O)=C/C(N)=O: barrier 280 ± 3 kJ/mol
→ C=C/C=C(\O)CC(N)=O: barrier 286 ± 3 kJ/mol
→ O=C1CCCNC(=O)C1: barrier 314 ± 3 kJ/mol
→ C=CCC(C)=O.N=C=O: barrier 357 ± 3 kJ/mol